Calculated start, saddle point and product (gas phase, electronic energies; ±0.8 kcal/mol)

COc1ccc(CF)cc1.[Br-] → CBr.[O-]c1ccc(CF)cc1 (substitution at carbon)

Start (Å)
C 1.79 2.63 0.68
F 1.76 2.98 2.04
C 0.79 1.57 0.36
C -0.56 1.89 0.24
C -1.49 0.90 -0.05
C -1.07 -0.42 -0.24
O -2.05 -1.31 -0.52
C -1.62 -2.67 -0.72
C 0.28 -0.76 -0.13
C 1.19 0.25 0.17
H 2.80 2.29 0.46
H 1.59 3.55 0.13
H -0.89 2.91 0.37
H -2.54 1.13 -0.15
H -0.95 -2.75 -1.57
H -2.53 -3.24 -0.90
H -1.09 -3.05 0.15
H 0.64 -1.77 -0.28
H 2.24 -0.01 0.26
Br 1.70 -4.10 -0.66

Saddle point (Å), 30.7 kcal/mol above the start
C 1.52 3.00 0.69
F 1.58 3.28 2.08
C 0.68 1.83 0.38
C -0.70 1.95 0.18
C -1.49 0.86 -0.09
C -0.95 -0.46 -0.19
O -1.73 -1.46 -0.45
C -0.92 -3.30 -0.77
C 0.45 -0.57 0.02
C 1.23 0.55 0.29
H 2.56 2.85 0.38
H 1.13 3.91 0.23
H -1.15 2.94 0.24
H -2.56 0.97 -0.25
H -0.30 -2.87 -1.53
H -1.92 -3.58 -1.00
H -0.58 -3.32 0.24
H 0.92 -1.54 -0.05
H 2.30 0.42 0.43
Br -0.10 -5.45 -1.18

Product (Å), 21.8 kcal/mol from the start
C 1.50 3.12 0.71
F 1.56 3.41 2.11
C 0.65 1.95 0.40
C -0.73 2.08 0.20
C -1.53 0.99 -0.07
C -1.01 -0.35 -0.16
O -1.74 -1.35 -0.42
C -0.73 -3.88 -0.89
C 0.41 -0.44 0.04
C 1.19 0.66 0.31
H 2.53 2.96 0.41
H 1.11 4.03 0.26
H -1.18 3.07 0.26
H -2.60 1.12 -0.22
H -0.23 -3.22 -1.57
H -1.80 -3.89 -1.06
H -0.50 -3.64 0.14
H 0.86 -1.43 -0.03
H 2.26 0.53 0.46
Br -0.06 -5.70 -1.24

Bond lengths, start to saddle to product (Å; atoms in order): O7-C8 1.43, 2.03, 2.76; C8-Br20 3.62, 2.34, 1.97